Calculated reaction path (gas phase, no zero-point energy; machine-learned potential, ±0.5 kcal/mol)

C/C(=C\O)[SiH](C)C → C=C(C=O)[SiH](C)C.[H][H] (loss of hydrogen)

19
reactant, positions in Å
C 0.59 0.95 -1.84
C -0.13 0.00 -0.90
C -1.32 -0.52 -1.26
O -1.98 -0.28 -2.42
Si 0.61 -0.42 0.74
C -0.47 -1.60 1.69
C 0.89 1.15 1.72
H 0.61 0.57 -2.87
H 0.11 1.93 -1.86
H 1.62 1.10 -1.54
H -1.87 -1.21 -0.63
H -1.47 0.35 -2.94
H 1.94 -1.04 0.50
H -0.65 -2.52 1.13
H 0.02 -1.88 2.63
H -1.43 -1.15 1.94
H -0.06 1.65 1.92
H 1.37 0.94 2.67
H 1.52 1.85 1.17

19
transition state, 64.1 kcal/mol above the reactant
C 0.64 0.16 -2.06
C -0.09 -0.13 -0.91
C -1.46 0.15 -1.05
O -1.92 0.70 -2.10
Si 0.68 -0.38 0.77
C -0.02 -1.93 1.54
C 0.38 1.08 1.89
H 0.28 -0.16 -3.03
H 0.07 1.62 -2.49
H 1.72 0.32 -2.00
H -2.13 0.07 -0.19
H -0.81 1.49 -2.51
H 2.13 -0.53 0.54
H 0.19 -2.80 0.92
H 0.40 -2.09 2.53
H -1.10 -1.85 1.65
H -0.69 1.23 2.06
H 0.86 0.93 2.86
H 0.78 2.00 1.46

19
product, 30.7 kcal/mol relative to the reactant
C 0.74 -0.20 -1.98
C -0.01 -0.19 -0.86
C -1.48 0.03 -1.02
O -2.01 0.39 -2.05
Si 0.73 -0.47 0.83
C 0.03 -2.02 1.59
C 0.36 1.00 1.93
H 0.28 -0.04 -2.95
H -0.34 3.09 -3.02
H 1.81 -0.35 -1.94
H -2.09 -0.14 -0.12
H -0.80 2.51 -2.92
H 2.19 -0.61 0.63
H 0.23 -2.90 0.98
H 0.46 -2.20 2.58
H -1.05 -1.95 1.72
H -0.71 1.14 2.05
H 0.80 0.87 2.91
H 0.77 1.91 1.49

Bond lengths, start to saddle to product (Å; atoms in order): C1–H9 1.09, 1.62, 3.61; O4–H12 0.96, 1.42, 2.59; H9–H12 2.49, 0.89, 0.74